Lowest calculated barriers found (gas phase, no zero-point energy; products apart; closed-shell steps only; from a machine-learned potential, ±3 kJ/mol)

From C[C@H](O)C[C@H](F)[C@H](F)CO
→ C[C@H](O)/C=C/[C@H](F)CO.F: barrier 275 kJ/mol, reaction energy 59 kJ/mol
→ CC(O)C/C=C(\F)CO.F: barrier 288 kJ/mol, reaction energy 60 kJ/mol
→ C[C@H](O)C[C@H](F)/C=C\O.F: barrier 293 kJ/mol, reaction energy 30 kJ/mol
→ C=CC[C@H](F)[C@H](F)CO.O: barrier 304 kJ/mol, reaction energy 70 kJ/mol
→ C.O=CC[C@H](F)[C@H](F)CO: barrier 395 kJ/mol, reaction energy 57 kJ/mol
→ CC=O.C[C@H](F)[C@H](F)CO: barrier 400 kJ/mol, reaction energy 55 kJ/mol
→ C=O.C[C@H](O)C[C@H](F)CF: barrier 423 kJ/mol, reaction energy 97 kJ/mol

* * *

From CCC1=CNCN(C)C1O
→ CC/C(C=O)=C/NCNC: barrier 172 kJ/mol, reaction energy 3 kJ/mol
→ CCC1=C[N-]C[NH+](C)C1O: barrier 222 kJ/mol, reaction energy 129 kJ/mol
→ CC[C@]12CNCN(C)[C@H]1O2: barrier 311 kJ/mol, reaction energy 53 kJ/mol

* * *

From COC1=NCS1
→ C=NC(=S)OC: barrier 98 kJ/mol, reaction energy -7 kJ/mol
→ CN1CSC1=O: barrier 241 kJ/mol, reaction energy -101 kJ/mol

* * *

From C=C1OCCNS1
→ CC(=S)OCC=N: barrier 229 kJ/mol, reaction energy -53 kJ/mol
→ C=CNSC(C)=O: barrier 261 kJ/mol, reaction energy -62 kJ/mol
→ C=C1O[CH-]C[NH2+]S1: barrier 326 kJ/mol, reaction energy 309 kJ/mol
→ CC12OCCN1S2: barrier 333 kJ/mol, reaction energy -18 kJ/mol
→ C#CSNCCO: barrier 344 kJ/mol, reaction energy 106 kJ/mol